Calculated start, saddle point and product (electronic energies, gas phase; machine-learned potential, ±0.6 kcal/mol)

CC(=S)C(=O)OC1CS1 → CC(=S)C(=O)SCC=O

Start (Å)
C 0.6 -1.0 2.7
C 0.1 0.1 1.8
S -0.3 1.6 2.2
C 0.0 -0.4 0.4
O 0.3 -1.5 0.0
O -0.4 0.6 -0.5
C -0.4 0.2 -1.8
C -0.5 1.3 -2.8
S 1.1 0.3 -2.8
H -0.1 -1.9 2.7
H 1.5 -1.4 2.4
H 0.6 -0.6 3.7
H -1.0 -0.7 -2.0
H -0.4 2.3 -2.4
H -1.1 1.2 -3.7

Saddle point (Å), 37.5 kcal/mol above the start
C -0.0 -0.1 2.3
C 0.7 0.4 1.1
S 1.2 2.0 0.9
C 1.0 -0.6 0.0
O 1.7 -1.5 0.1
O -0.6 -1.2 -0.5
C -0.7 -0.7 -1.7
C -0.7 0.8 -1.8
S 1.1 0.3 -1.9
H -1.0 -0.5 2.0
H 0.5 -1.1 2.6
H -0.1 0.6 3.1
H -1.0 -1.3 -2.5
H -0.9 1.4 -1.0
H -1.0 1.2 -2.8

Product (Å), -1.6 kcal/mol from the start
C 0.3 -0.7 2.0
C 0.8 0.4 1.0
S 0.6 2.0 1.3
C 1.6 -0.1 -0.1
O 2.6 -0.7 0.1
O -2.1 -0.3 -0.2
C -1.5 -0.3 -1.3
C -0.6 0.8 -1.7
S 1.1 0.2 -1.8
H -0.5 -1.3 1.5
H 1.1 -1.3 2.2
H -0.1 -0.2 2.9
H -1.6 -1.2 -2.0
H -0.7 1.7 -1.1
H -0.9 1.1 -2.8

Changing bonds at start, saddle and product (Å; atoms numbered as listed): C4–O6 1.34, 1.74, 3.68; C7–S9 1.80, 2.03, 2.70; C4–S9 3.42, 2.16, 1.78


CS(=O)NC(=S)NC#N → C[S+](O)N/C([S-])=N/C#N ([1,5] hydrogen shift)

Start (Å)
N 0.8 0.1 -1.7
C 1.0 0.8 -0.6
S 2.1 2.1 -0.5
N 0.3 0.3 0.5
C 1.3 0.3 -2.9
N 1.8 0.5 -4.0
S -1.2 -0.3 0.3
C -1.4 -0.7 2.1
O -1.0 -1.6 -0.3
H 0.3 -0.8 -1.6
H 0.5 0.9 1.3
H -0.6 -1.3 2.4
H -2.3 -1.2 2.2
H -1.4 0.3 2.6

Saddle point (Å), 20.8 kcal/mol above the start
N 0.6 0.2 -1.7
C 1.1 0.9 -0.6
S 2.3 2.0 -0.5
N 0.2 0.7 0.5
C 1.2 0.3 -2.9
N 1.6 0.4 -3.9
S -1.1 -0.2 0.3
C -1.4 -0.7 1.9
O -0.6 -1.5 -0.3
H -0.0 -1.1 -1.1
H 0.7 0.7 1.4
H -0.5 -1.2 2.3
H -2.3 -1.3 1.9
H -1.7 0.2 2.5

Product (Å), 18.5 kcal/mol from the start
N 0.6 0.4 -1.7
C 1.1 1.0 -0.6
S 2.4 2.0 -0.5
N 0.3 0.7 0.5
C 1.0 0.6 -2.9
N 1.3 0.7 -4.0
S -0.9 -0.3 0.2
C -1.4 -0.7 1.9
O -0.5 -1.7 -0.2
H -0.0 -1.6 -1.0
H 0.8 0.6 1.4
H -0.6 -1.1 2.4
H -2.3 -1.3 1.8
H -1.7 0.3 2.4

Bond lengths, start to saddle to product (Å; atoms in order): N1–H10 1.02, 1.48, 2.13; O9–H10 2.00, 1.10, 0.98